Lowest calculated barriers found (electronic energies, gas phase; relative to separate molecules; products apart, ions in contact; machine-learned potential)

reaction, barrier, reaction energy (kcal/mol)
O=C=C(Br)OC1=CSC1>>C=C(C=S)OC(Br)=C=O  30 ± 1  -3 ± 1
O=C=C(Br)OC1=CSC1>>O=C1C=[S+]C1.[O-]C#CBr  38 ± 1  37 ± 2
CC(=C=CCN)C(F)=C(C)C>>C=C(C)/C(F)=C(C)\C=C\CN  30 ± 1  -13 ± 1
C=CC(N)(Cl)CC>>C=CC(=N)CC.Cl  22 ± 1  14 ± 1
C=CC(N)(Cl)CC>>C/C=C(/N)Cl.C=C  63 ± 1  28 ± 1
C=CC(N)(Cl)CC>>C/C=C(\N)Cl.C=C  66 ± 1  28 ± 1
C=CC(N)(Cl)CC>>C=C=C(N)CC.Cl  74 ± 1  32 ± 1
C=CC(N)(Cl)CC>>C=C/C(N)=C/C.Cl  78 ± 1  15 ± 1
C=C(O)B(C)O.CC(C)=CF>>CB(O)C(=O)CC(C)(C)CF  38 ± 1  -24 ± 1
C=C(O)B(C)O.CC(C)=CF>>C=C(C)[C@@H](F)[C@@](C)(O)B(C)O  38 ± 1  -20 ± 1
C=C(O)B(C)O.CC(C)=CF>>C=C(O)C(F)C(C)(C)B(C)O  47 ± 1  -19 ± 1
C=C(O)B(C)O.CC(C)=CF>>C=C(O)B(O)C(F)C(C)(C)C  49 ± 1  -19 ± 1
C=C(O)B(C)O.CC(C)=CF>>C=C(O)B(C)OC(C)(C)CF  57 ± 1  -8 ± 1
C=C(O)B(C)O.CC(C)=CF>>C=C(O)B(C)OC(F)C(C)C  59 ± 1  -16 ± 1
CC#C[C@@H](NC)[C@H](C)CC>>C=N.CC=C=CC(C)CC  50 ± 1  17 ± 1
CC#C[C@@H](NC)[C@H](C)CC>>C=C=[C-][C@@H]([NH2+]C)[C@H](C)CC  64 ± 1  57 ± 1
CC#C[C@@H](NC)[C@H](C)CC>>C#CC.CCC(C)/C=N/C  72 ± 1  18 ± 1
CC#C[C@@H](NC)[C@H](C)CC>>CC#C/C=C(/C)CC.CN  72 ± 1  13 ± 1
CC#C[C@@H](NC)[C@H](C)CC>>C#CC.CCC(C)/C=N\C  75 ± 1  21 ± 1
CC#C[C@@H](NC)[C@H](C)CC>>C/C=C1\[C@H]([C@H](C)CC)N1C  89 ± 1  5 ± 1
C[C@@H]1C[C@@H](O)N/C1=C(\O)Br>>CC(CC=O)/C(N)=C(/O)Br  46 ± 1  9 ± 1
C[C@@H]1C[C@@H](O)N/C1=C(\O)Br>>C[C@H](CC=O)C(=N)[C@H](O)Br  48 ± 1  0 ± 1
C[C@@H]1C[C@@H](O)N/C1=C(\O)Br>>CC1CC=N/C1=C(\O)Br.O  56 ± 1  7 ± 1